Lowest calculated barriers found (electronic energies, gas phase; products apart; closed-shell steps only; machine-learned potential)

From FC/C=C/C1CC1

| product | barrier (kcal/mol) | reaction energy (kcal/mol) | kind |
|---|---|---|---|
| C=C/C=C\CCF | 60.8 ± 2.1 | -9.5 ± 0.5 |  |
| C=CC/C=C/CF | 61.2 ± 2.1 | -5.3 ± 0.5 |  |
| C/C=C/C=C/CF | 63.0 ± 0.5 | -12.0 ± 0.5 |  |
| C=C=CC1CC1.F | 75.5 ± 0.5 | +22.5 ± 0.5 | loss of hydrogen fluoride |
| C=CC=C1CC1.F | 79.7 ± 0.5 | +18.1 ± 0.5 | loss of hydrogen fluoride |
| CC/C=C/C=C/F | 85.0 ± 0.5 | -11.1 ± 0.5 |  |